Calculated reactions, lowest barriers found (gas phase, electronic energies; products apart; from a machine-learned potential)

reaction, reaction energy, barrier (kJ/mol)
CCC1=C(C(C)(O)F)CNO1>>CCC1=C(C(C)=O)CNO1.F  +18 ± 3  143 ± 3
CCC1=C(C(C)(O)F)CNO1>>CCC(=O)[C@]1([C@@](C)(O)F)CN1  -111 ± 3  161 ± 9
CCC1=C(C(C)(O)F)CNO1>>CC(=O)F.CCC1=CCNO1  +25 ± 3  257 ± 3